Isomers by computed energy, kcal/mol (gas phase, no zero-point energy; best shapes found)

C[SiH2]/C(C)=N/C(N)=O  0
C=C(/N=C(/N)O)[SiH2]C  11 ± 1
C[SiH2]/C(C)=N/C(=N)O  14 ± 1
C/[SiH]=C(/C)NC(N)=O  16 ± 1
CC1(/N=C(/N)O)C[SiH2]1  33 ± 1

C[C@]1(C(N)=S)N[C@H]1Cl  0
CC(Cl)(C=N)C(=N)S  1 ± 1
C/C(=N\CCl)C(=N)S  1 ± 1
C[C@]1(C(=N)S)N[C@H]1Cl  13 ± 1

C[C@H]1CN(C)[C@@]1(C)F  0
C=CC(C)(F)N(C)C  5 ± 1
C=[C-]C(C)(F)[NH+](C)C  71 ± 1

[SiH3]OC1C=NN1  0
OC1C=NN1[SiH3]  9 ± 1
N=[N+]([SiH3])/C=C/[O-]  12 ± 1
[SiH3][N+]1=COC[N-]1  16 ± 1
[SiH3]N1CO[C]N1  20 ± 1
[SiH3]N1N[C@H]2O[C@H]21  33 ± 1

C=CC1=NC(C)(C)OCC1  0
C=CC(=N)CCOC(=C)C  23 ± 1
C=C=C1CCOC(C)(C)N1  23 ± 1

C=NC(CC)C(C)=O  0
CCC1=C(C)OCN1  2 ± 1
C=C1OCNC1CC  3 ± 1
C=NC(CC)C(=C)O  10 ± 1
C=N/C(CC)=C(\C)O  11 ± 1
[CH]NC(CC)C(C)=O  34 ± 1

COC(C#N)(CO)ON  0
COC1(CO)ONC1=N  9 ± 1
COC(C#N)(CO)[NH2+][O-]  18 ± 1
COC1(CO)[C]NNO1  48 ± 1

CC1(F)COC=C1S  0
CC(=S)C(C)(F)C=O  3 ± 1
CC1(F)COCC1=S  5 ± 1
C[C@]1(F)C=[O+]C[C@@H]1[S-]  51 ± 2

CC1NBC(=S)OCO1  0
S[C@]12BN[C@H](C1)OCO2  2 ± 1
OCOC1CC(=S)BN1  3 ± 1
BNC1CC(=S)OCO1  8 ± 1
SC12CC=N[BH-]1[OH+]CO2  16 ± 1
OCOC1(S)BN=CC1  27 ± 1
OCOC12CC=N[BH-]1[SH+]2  28 ± 1

CC1C(F)(Cl)C2[S+]3[B-]2(S)C13O  0
C[C@H]1C(=O)B(S)[C@@H](S)[C@]1(F)Cl  0
C[C@@H](C=O)[C@@](F)(Cl)[C@@H]1SB1S  4 ± 1